Calculated reactions, lowest barriers found (gas phase, no zero-point energy; relative to separate molecules; products apart, ions in contact)

CCOCl.NC(N)(S)C=O
1. CCOS.NC(=[NH2+])C=O.[Cl-]; barrier 36.6 ± 2.1 kcal/mol; ΔE = 25.4 ± 0.7 kcal/mol  (loss of chloride)

C=C(C)[C@@]12CC[C@@H]1N2CC
1. C/C=N\C1CCC1=C(C)C; barrier 29.9 ± 0.7 kcal/mol; ΔE = -17.0 ± 0.7 kcal/mol
2. C=C(C)C1=NC1CCCC; barrier 93.9 ± 2.2 kcal/mol; ΔE = -10.3 ± 0.7 kcal/mol

OC=C=C1CNS1
1. [OH+]=CC#CCN[S-]; barrier 31.7 ± 2.1 kcal/mol; ΔE = 23.6 ± 2.1 kcal/mol  (ring opening)
2. O=C/C=C1/CNS1; barrier 41.9 ± 0.5 kcal/mol; ΔE = -30.4 ± 0.5 kcal/mol  ([1,3] hydrogen shift)
3. C=N.OC=C=C=S; barrier 49.5 ± 2.1 kcal/mol; ΔE = 0.8 ± 0.5 kcal/mol  (retro-[2+2] cycloaddition)

CC(=O)/C=C\S.ClC1O[SiH2]1
1. C[C@@H](/C=C\S)O[Si@@H]1O[C@H]1Cl; barrier 20.5 ± 0.7 kcal/mol; ΔE = -38.7 ± 0.7 kcal/mol  (addition)

N[C@@]12CC=C[C@@H]1NO2
1. N=C/C=C\CC(N)=O; barrier 37.9 ± 0.7 kcal/mol; ΔE = -56.1 ± 0.6 kcal/mol
2. N=C1CC=CC1NO; barrier 43.7 ± 0.6 kcal/mol; ΔE = -6.4 ± 0.6 kcal/mol

C[C@@H]1C(Cl)[C@@H](C)C1(N)N
1. C/C=C/C(C)C(N)=[NH2+].[Cl-]; barrier 48.3 ± 0.6 kcal/mol; ΔE = -6.8 ± 0.6 kcal/mol  (loss of chloride)
2. C[C@H]1C(=N)[C@H](C)C1Cl.N; barrier 58.2 ± 0.6 kcal/mol; ΔE = 14.8 ± 0.6 kcal/mol  (loss of ammonia)
3. CC1=C(N)[C@H](C)[C@@H]1Cl.N; barrier 72.9 ± 0.6 kcal/mol; ΔE = 15.0 ± 0.6 kcal/mol  (loss of ammonia)